Calculated start, saddle point and product (gas phase, electronic energies; machine-learned potential, ±2 kcal/mol)

CC1=C2CC1N(C)O2 → CN1[C@@H]2CC(=O)[C@@]21C ([1,3] shift of a group)

Start (Å)
C 2.321 -0.285 -1.163
C 1.152 0.337 -0.506
C 0.828 0.457 0.959
C 0.063 -0.869 0.863
C -0.290 -0.179 -0.502
N -1.012 1.062 -0.131
C -2.344 0.847 0.402
O -0.134 1.452 1.068
H 2.195 -0.303 -2.245
H 2.469 -1.322 -0.833
H 3.231 0.263 -0.929
H 0.702 -1.736 0.731
H -0.732 -1.048 1.583
H -0.753 -0.694 -1.340
H -2.700 1.786 0.812
H -2.981 0.569 -0.439
H -2.400 0.074 1.172

Saddle point (Å), 1.3 kcal/mol above the start
C 2.275 -0.327 -1.262
C 1.176 0.341 -0.535
C 0.928 0.450 0.946
C 0.118 -0.855 0.885
C -0.286 -0.140 -0.453
N -0.994 1.100 -0.087
C -2.265 0.910 0.573
O 0.108 1.468 1.191
H 2.078 -0.347 -2.333
H 2.411 -1.365 -0.931
H 3.218 0.191 -1.092
H 0.712 -1.747 0.711
H -0.641 -1.006 1.648
H -0.776 -0.658 -1.274
H -2.563 1.855 1.020
H -2.988 0.656 -0.207
H -2.277 0.131 1.335

Product (Å), -120.7 kcal/mol from the start
C 1.761 0.626 -1.177
C 0.649 0.142 -0.311
C 0.675 -0.033 1.191
C -0.275 -1.247 1.152
C -0.276 -1.075 -0.367
N -0.734 0.231 -0.761
C -1.743 0.963 -0.007
O 1.338 0.459 2.061
H 1.557 0.368 -2.214
H 2.707 0.182 -0.874
H 1.857 1.709 -1.105
H 0.260 -2.132 1.492
H -1.230 -1.174 1.668
H -0.260 -1.865 -1.102
H -1.647 2.018 -0.255
H -2.723 0.622 -0.332
H -1.680 0.861 1.079

Bond lengths, start to saddle to product (Å; atoms in order): N6–O8 1.54, 1.73, 3.51; C2–N6 2.31, 2.34, 1.46